Calculated reaction path (gas phase, no zero-point energy; ±3 kJ/mol)

CC(=O)N/C=C/N=[N+]=[N-] → CC(=O)NC1C=N1.N#N (loss of nitrogen)

15
reactant, positions in Å
C -0.74 -0.26 -0.40
C -0.77 -1.53 -0.80
N -1.88 -2.00 -1.54
N -1.82 -3.18 -1.89
N -1.88 -4.25 -2.27
N 0.31 0.29 0.33
C 0.32 1.61 0.72
C 1.56 2.05 1.44
O -0.60 2.36 0.47
H -1.54 0.43 -0.61
H 0.03 -2.23 -0.58
H 1.10 -0.29 0.56
H 2.21 2.57 0.74
H 1.28 2.74 2.23
H 2.12 1.21 1.88

15
transition state, 121 kJ/mol above the reactant
C 0.02 -0.83 -0.09
C -0.97 -1.35 -0.87
N -1.28 -2.63 -0.60
N -1.67 -3.42 -2.01
N -2.36 -4.15 -2.49
N 0.13 0.52 0.18
C 1.09 1.03 1.03
C 1.08 2.53 1.18
O 1.88 0.32 1.60
H 0.70 -1.47 0.46
H -1.58 -0.71 -1.51
H -0.51 1.16 -0.26
H 1.01 2.77 2.24
H 2.03 2.92 0.82
H 0.26 3.01 0.65

15
product, -115 kJ/mol relative to the reactant
C 0.33 -0.87 -0.32
C -0.52 -1.26 -1.40
N -0.99 -1.64 -0.29
N -3.12 -2.95 -2.33
N -3.81 -3.79 -2.14
N 0.33 0.46 0.18
C 1.22 0.87 1.13
C 1.08 2.32 1.55
O 2.07 0.14 1.60
H 1.23 -1.41 -0.04
H -0.80 -1.28 -2.44
H -0.37 1.10 -0.15
H 0.99 2.35 2.63
H 1.98 2.85 1.27
H 0.22 2.81 1.10

Changing bonds at start, saddle and product (Å; atoms numbered as listed): N3-N4 1.23, 1.66, 3.22; C1-N3 2.37, 2.28, 1.53